Calculated reaction path (gas phase, no zero-point energy; ±2 kcal/mol)

C/C(=C\[SiH3])N=O → CC1=NOC1[SiH3] (ring closure (ring of 4))

Start (Å)
C 0.01 -0.70 1.52
C -0.76 -0.53 0.26
C -0.43 0.13 -0.86
Si 1.14 1.07 -1.18
N -2.05 -1.25 0.34
O -2.81 -1.06 -0.57
H -0.53 -0.26 2.35
H 0.14 -1.76 1.74
H 0.99 -0.23 1.46
H -1.18 0.10 -1.64
H 2.24 0.58 -0.32
H 1.52 0.90 -2.60
H 0.93 2.50 -0.91

Saddle point (Å), 33.4 kcal/mol above the start
C 0.21 -0.97 1.52
C -0.70 -0.73 0.36
C -0.40 -0.10 -0.90
Si 0.74 1.37 -1.14
N -1.95 -1.11 0.29
O -2.44 -0.40 -0.70
H 0.18 -0.13 2.22
H -0.13 -1.86 2.05
H 1.24 -1.12 1.21
H -0.68 -0.69 -1.77
H 1.94 1.14 -0.31
H 1.12 1.50 -2.56
H 0.07 2.59 -0.68

Product (Å), -4.4 kcal/mol from the start
C 0.23 -1.21 1.56
C -0.51 -0.80 0.35
C -0.22 -0.23 -0.99
Si 0.30 1.58 -1.04
N -1.79 -0.83 0.15
O -1.68 -0.31 -1.19
H 0.81 -0.38 1.96
H -0.47 -1.56 2.31
H 0.93 -2.02 1.33
H 0.31 -0.87 -1.69
H 1.74 1.68 -0.73
H 0.05 2.11 -2.40
H -0.50 2.31 -0.04

Bond lengths, start to saddle to product (Å; atoms in order): C3–O6 2.68, 2.08, 1.47